Calculated relative energies of isomers, kcal/mol (electronic energies, gas phase; best shapes found; ±0.5 kcal/mol)

| isomer | energy |
|---|---|
| O[SiH2]C1C=C1C(=S)Cl | 0 |
| O=C(C(=S)Cl)C1C[SiH2]1 | 2 |
| O[C@@]1(C(=S)Cl)[C@H]2[SiH2][C@H]21 | 22 |
| O/C(=C\C=[SiH-])C(=[SH+])Cl | 27 |

| isomer | energy |
|---|---|
| O=C=N/C=C/C=O | 0 |
| O=C=N/C=C\C=O | 1 |
| C#C/C=N\C(=O)O | 25 |
| O=C=NC=C=CO | 27 |
| C#CC(O)OC#N | 52 |
| O=C1N=C=CC1O | 68 |

| isomer | energy |
|---|---|
| CC(=S)/C=N/Cl | 0 |
| C=C(S)/C=N/Cl | 2 |
| CC1(SCl)C=N1 | 11 |
| CC(S)=C=NCl | 17 |
| C=C1SC1NCl | 18 |
| CC1=CN(Cl)S1 | 23 |

| isomer | energy |
|---|---|
| C[C@H](N)[C@H](Br)[Si@@](C)(F)Cl | 0 |
| C[C@H](N)[C@@](C)(Cl)[Si@H](F)Br | 14 |
| C[C@H](N)[C@@](Cl)(Br)[Si@H](C)F | 43 |